Calculated reactions, lowest barriers found (gas phase, no zero-point energy; reactants and products apart; closed-shell steps only; from a machine-learned potential)

reaction, barrier, reaction energy (kcal/mol)
C/C(=C\NO)C(N)(O)Br -> Br.C/C(=C\NO)C(N)=O | 0.8 ± 0.7 | -4.9 ± 0.6
C/C(=C\NO)C(N)(O)Br -> C[C@@H](/C=[NH+]\[O-])[C@@](N)(O)Br | 39.0 ± 0.7 | -4.4 ± 0.6
C/C(=C\NO)C(N)(O)Br -> C/C(=C\NO)C(=O)Br.N | 39.8 ± 0.6 | 1.7 ± 0.6
C/C(=C\NO)C(N)(O)Br -> C=C(C=N)C(N)(O)Br.O | 48.7 ± 2.1 | -20.9 ± 0.6
CO/C(N)=C(/C)CSC -> C=C(C)C(N)OC.C=S | 47.3 ± 0.6 | 30.1 ± 0.6
CO/C(N)=C(/C)CSC -> CSCC(C)(C)C(N)=O | 52.6 ± 2.1 | -35.6 ± 0.6
CO/C(N)=C(/C)CSC -> CO.CSCC(C)=C=N | 61.4 ± 0.6 | 27.3 ± 0.6
CO/C(N)=C(/C)CSC -> COC(=N)C(C)CSC | 61.9 ± 0.6 | -11.0 ± 0.6
CO/C(N)=C(/C)CSC -> C=C(CSC)C(=N)OC.[H][H] | 68.4 ± 0.6 | 24.4 ± 0.6
Cc1nc(F)c(O)o1.ON1CC=C1Cl -> CC1=N[C@@](F)([C@@H]2CN(O)[C@H]2Cl)C(=O)O1 | 21.0 ± 1.0 | -51.7 ± 1.0
Cc1nc(F)c(O)o1.ON1CC=C1Cl -> C[C@@]1([C@H]2C=C(Cl)N2O)N=C(F)[C@@H](O)O1 | 57.4 ± 1.0 | -19.6 ± 1.0
Cc1nc(F)c(O)o1.ON1CC=C1Cl -> C[C@@H]1N=C(F)[C@@](O)([C@H]2C=C(Cl)N2O)O1 | 58.1 ± 1.0 | -20.4 ± 1.0
O/C=C\C1=CC1 -> O=CC=C1CC1 | 25.9 ± 0.2 | -18.6 ± 0.2
O/C=C\C1=CC1 -> CC=C=CC=O | 34.5 ± 0.2 | -25.2 ± 0.2
O/C=C\C1=CC1 -> OCC=C1C=C1 | 72.5 ± 0.2 | 14.7 ± 0.2
CC(S)C1(F)CCC1 -> CC(S)=C1CCC1.F | 60.3 ± 0.6 | 15.5 ± 0.6
CC(S)C1(F)CCC1 -> CC(S)C1=CCC1.F | 60.6 ± 0.6 | 19.6 ± 0.6
CC(S)C1(F)CCC1 -> CC=S.FC1CCC1 | 83.4 ± 0.6 | 26.3 ± 0.6
CC(S)C1(F)CCC1 -> C.FC1(C=S)CCC1 | 89.2 ± 0.6 | 22.1 ± 0.6
CC(S)C1(F)CCC1 -> CC(=S)C1CCC1.F | 99.5 ± 0.6 | 14.6 ± 0.6
CC(S)C1(F)CCC1 -> CCC/C(F)=C(/C)S | 99.6 ± 0.6 | -3.4 ± 0.6
C[C@@H]1[C@H](ON)[C@H]1N(C)C -> C[C@H](C=O)[C@@H](N)N(C)C | 36.3 ± 2.1 | -54.4 ± 0.6
C[C@@H]1[C@H](ON)[C@H]1N(C)C -> C[C@@H]1C(=O)[C@H]1N(C)C.N | 78.8 ± 0.7 | -19.7 ± 0.6
C=C(N)C(C)(C)C(C)[SiH3] -> C=C[SiH3].CC(C)=C(C)N | 55.1 ± 0.6 | 21.6 ± 0.6
C=C(N)C(C)(C)C(C)[SiH3] -> C=C(N[SiH3])C(C)(C)CC | 61.8 ± 0.6 | -15.2 ± 0.6
C=C(N)C(C)(C)C(C)[SiH3] -> CC(=N)C(C)(C)C(C)[SiH3] | 62.9 ± 0.6 | -3.7 ± 0.6
C=C(N)C(C)(C)C(C)[SiH3] -> CC[SiH2]CC(N)=C(C)C | 64.8 ± 0.6 | -11.4 ± 0.6
C=C(N)C(C)(C)C(C)[SiH3] -> [CH-]=C([NH3+])C(C)(C)C(C)[SiH3] | 74.6 ± 0.6 | 69.9 ± 0.6
C=C(N)C(C)(C)C(C)[SiH3] -> CC/C(N)=C(\C)C(C)[SiH3] | 102.4 ± 0.7 | -0.1 ± 0.6
C=CC(CS)C(=C)[SiH3] -> C=C[C@@H]1CS[C@@]1(C)[SiH3] | 50.2 ± 2.1 | -3.8 ± 0.6
C=CC(CS)C(=C)[SiH3] -> C=C[C@@H]1CSC[C@@H]1[SiH3] | 58.2 ± 0.6 | -17.8 ± 0.6
C=CC(CS)C(=C)[SiH3] -> C=C[C@@H]1CSC[C@H]1[SiH3] | 59.1 ± 0.6 | -18.6 ± 0.6
C=CC(CS)C(=C)[SiH3] -> C#C[SiH3].C/C=C\CS | 66.7 ± 0.6 | 28.0 ± 0.6
C=CC(CS)C(=C)[SiH3] -> C=C([SiH3])/C=C/CSC | 76.6 ± 0.6 | -5.5 ± 0.6